Calculated reactions, lowest barriers found (gas phase, electronic energies; reactants and products apart; closed-shell steps only)

reaction, reaction energy, barrier (eV)
C[C@@H]1C(=O)N(C)C[C@@H]1F>>CC1C=CN(C)C1=O.F  0.55 ± 0.03  2.76 ± 0.03
C[C@@H]1C(=O)N(C)C[C@@H]1F>>CC1=C([O-])[NH+](C)CC1F  1.48 ± 0.03  3.36 ± 0.03
C[C@@H]1C(=O)N(C)C[C@@H]1F>>COC1=NC[C@H](F)[C@@H]1C  0.84 ± 0.03  3.40 ± 0.03
C[C@@H]1C(=O)N(C)C[C@@H]1F>>CC1=C(O)N(C)CC1F  1.07 ± 0.03  3.44 ± 0.03
C[C@@H]1C(=O)N(C)C[C@@H]1F>>C[C@H]1C[C@@H](F)N(C)C1=O  -0.28 ± 0.03  3.47 ± 0.03
C[C@@H]1C(=O)N(C)C[C@@H]1F>>C/N=C/[C@H](F)[C@H](C)C=O  1.48 ± 0.03  4.13 ± 0.03
C[C@@H]1C(=O)N(C)C[C@@H]1F>>C/C=C(\O)N(C)/C=C/F  2.08 ± 0.03  4.93 ± 0.03
C[C@@H]1[C@@H](N)[C@]1(Cl)Br>>C/C=C(\Br)C=N.Cl  0.07 ± 0.02  1.32 ± 0.02
C/C=C(/CCN)OCCC>>C=CC.CCC(=O)CCN  0.06 ± 0.03  2.04 ± 0.03
C/C=C(/CCN)OCCC>>CCC1(CCN)CCCO1  -0.69 ± 0.03  3.99 ± 0.03
C/C=C(/CCN)OCCC>>C/C=C/CCN.CCC=O  0.27 ± 0.03  4.33 ± 0.03
CN(C)C/C(N)=C\CS>>C=C/C(N)=C/N(C)C.S  0.71 ± 0.03  1.73 ± 0.03
CN(C)C/C(N)=C\CS>>C=C(N)CCS.C=NC  0.70 ± 0.03  2.67 ± 0.03
CN(C)C/C(N)=C\CS>>CN(C)CC(=N)CCS  -0.09 ± 0.03  2.76 ± 0.03
CN(C)C/C(N)=C\CS>>CN(C)C[C@@H](N)[C@H]1CS1  0.07 ± 0.03  2.93 ± 0.03
CN(C)C/C(N)=C\CS>>CN(C)C.N=C=CCS  1.42 ± 0.03  4.81 ± 0.03
CNCN(O)C1C=C(C)O1>>CNCN(O)/C=C/C(C)=O  -1.19 ± 0.03  0.28 ± 0.03
[BH3-][N+]#C/C=C\CCl>>BC(=N)/C=C\CCl  0.37 ± 0.02  1.62 ± 0.02
[BH3-][N+]#C/C=C\CCl>>[BH3-]C#[N+]/C=C\CCl  0.37 ± 0.02  2.68 ± 0.02
[BH3-][N+]#C/C=C\CCl>>[BH3-][NH+]=C=C/C=C/Cl  0.95 ± 0.02  2.73 ± 0.02
[BH3-][N+]#C/C=C\CCl>>B[N+]#[C-].C=CCCl  0.46 ± 0.02  3.30 ± 0.02
NOC1=C=C(NS)CCC1>>NOC1=C/C(=N/S)CCC1  -1.87 ± 0.03  1.27 ± 0.03
NOC1=C=C(NS)CCC1>>CCCC(=C=C=NS)ON  0.26 ± 0.03  3.82 ± 0.03
CPCC(C)(C)C(=O)C(N)O>>CPCC(C)(C)C(=O)C=O.N  0.65 ± 0.03  1.76 ± 0.03
CPCC(C)(C)C(=O)C(N)O>>C=PC.CC(C)=C(O)C(N)O  1.50 ± 0.03  2.34 ± 0.03
CC([SiH3])CS.C[C@@H]1O[C@@]12CO2>>C[C@H](CS)[SiH2]OC[C@@H]1O[C@H]1C  -3.02 ± 0.03  1.90 ± 0.03
CC([SiH3])CS.C[C@@H]1O[C@@]12CO2>>C[C@H](CS)[SiH2]O[C@@H](C)[C@H]1CO1  -3.00 ± 0.03  1.92 ± 0.03
C=CN(CC)CF>>C/C=N/CF.C=C  0.83 ± 0.02  2.52 ± 0.02
C=CN(CC)CF>>C/C=N\CF.C=C  1.04 ± 0.02  2.76 ± 0.02
C=CN(CC)CF>>C=CF.C=NCC  1.12 ± 0.02  2.82 ± 0.02
C=CN(CC)CF>>[CH-]=C[NH+](CC)CF  3.04 ± 0.02  3.31 ± 0.02
C=CN(CC)CF>>C=C.C=CNCF  0.97 ± 0.02  3.57 ± 0.02
C=CN(CC)CF>>C=C.CC/N=C/F  0.86 ± 0.02  3.78 ± 0.09
CC1(N)CONSC1=S>>CC1(N)CO[NH+]([S-])C1=S  0.71 ± 0.03  1.55 ± 0.03
CC1(N)CONSC1=S>>CC1(N)COS(#[NH+])=C1[S-]  -0.20 ± 0.03  1.79 ± 0.09
CC1(N)CONSC1=S>>C[C@@]12CONS[C@]1(S)N2  0.84 ± 0.03  2.16 ± 0.03
CC1(N)CONSC1=S>>CC(=N)CONS[C]S  1.99 ± 0.03  2.50 ± 0.03
CC1(N)CONSC1=S>>C[C@@]1(N)CON=[S+][C@H]1[S-]  1.62 ± 0.09  2.66 ± 0.09
CC1(N)CONSC1=S>>CC(N)(C=O)[C-](S)[S+]=N  -0.39 ± 0.03  2.90 ± 0.03
CC/N=C(\O)Cl.[SiH3]C/C=C/S>>CCN[C@@](O)(Cl)[C@H](C=S)C[SiH3]  -0.90 ± 0.03  0.90 ± 0.03